Calculated reactions (electronic energies, gas phase; relative to separate molecules; closed-shell steps only)

reactant: N[CH:1]1N(P)C(=S)[S:2]1
product: N/[CH:1]=[N+](\P)C([S-])=[S:2]
bonds: broken C1–S2
barrier: 74 ± 2 kJ/mol

reactant: N[CH:1]1N(P)C(=S)[S:2]1
product: N/[CH:1]=[N+](/P)C([S-])=[S:2]
bonds: broken C1–S2
barrier: 115 ± 2 kJ/mol

reactant: N[CH:1]1[S:2][C:3](=S)[N:4]1P
product: N[CH:1]=[S:2].P[N:4]=[C:3]=S
bonds: broken C1–N4, S2–C3
barrier: 133 ± 2 kJ/mol

reactant: NC1SC(=[S:1])[N:2]1[PH2:3]
product: NC1SC([S:1][PH2:3])=[N:2]1
bonds: broken N2–P3; formed S1–P3
barrier: 155 ± 2 kJ/mol


reactant: CCC1=CC1([SH:1])[C:2](C)=[O:3]
product: CCC1=C[C@]12[S:1][C@:2]2(C)[OH:3]
bonds: broken S1–H4; formed S1–C2, O3–H4
barrier: 152 ± 3 kJ/mol

reactant: CC([C:3]1(S)C=[C:2]1[CH2:1]C)=[O:4]
product: C/C(=[C:3](\S)C=[C:2]=[CH:1]C)[OH:4]
bonds: broken C1–H5, C2–C3; formed O4–H5
barrier: 161 ± 3 kJ/mol

reactant: CC(=O)[C:2]1([SH:3])C=C1[CH2:1]C
product: CC(=O)[C:2]1=CC/1=[CH:1]/C.[SH2:3]
bonds: broken C1–H4, C2–S3; formed S3–H4
barrier: 222 ± 3 kJ/mol

reactant: CCC1=[CH:1][C:2]1(C(C)=O)[SH:3]
product: CCC(=[CH2:1])[C:2](C(C)=O)=[S:3]
bonds: broken C1–C2, S3–H4; formed C1–H4
barrier: 232 ± 3 kJ/mol

reactant: CC[C:1]1=C[C:2]1(C(C)=O)[SH:3]
product: CC/[CH:1]=C\[C:2](C(C)=O)=[S:3]
bonds: broken C1–C2, S3–H4; formed C1–H4
barrier: 243 ± 3 kJ/mol


reactant: C=C(OCC)[CH:1]([OH:2])[NH:3]N
product: C=C(OCC)[CH:1]=[O:2].N[NH2:3]
bonds: broken C1–N3, O2–H4; formed N3–H4
barrier: 200 ± 3 kJ/mol

reactant: C=C(OCC)[CH:1]([OH:2])[NH:3]N
product: C=C(OCC)/[CH:1]=[N:3]\N.[OH2:2]
bonds: broken C1–O2, N3–H4; formed O2–H4
barrier: 251 ± 3 kJ/mol

reactant: C=C(OCC)[CH:1]([OH:2])[NH:3]N
product: C=C(OCC)/[CH:1]=[N:3]/N.[OH2:2]
bonds: broken C1–O2, N3–H4; formed O2–H4
barrier: 279 ± 3 kJ/mol

reactant: CCO[C:2](C(O)N[NH2:3])=[CH2:1]
product: CCO[C@:2]1([CH3:1])[C@H](O)N[NH:3]1
bonds: broken N3–H4; formed C1–H4, C2–N3
barrier: 322 ± 3 kJ/mol

reactant: C=[C:1](C(O)NN)[O:2][CH2:3]C
product: C=[CH:1]C(O)NN.C[CH:3]=[O:2]
bonds: broken C1–O2, C3–H4; formed C1–H4
barrier: 409 ± 3 kJ/mol

reactant: CCO[C:2](C(O)N[NH2:3])=[CH2:1]
product: CCO[C@H:2]1[C@H](O)N[NH:3][CH2:1]1
bonds: broken N3–H4; formed C1–N3, C2–H4
barrier: 492 ± 3 kJ/mol


reactant: C1=C([SH:1])C1.CN(C)[CH:3]=[CH2:2]
product: CN(C)[CH:3]([S:1]C1=CC1)[CH3:2]
bonds: broken S1–H4; formed S1–C3, H4–C2
barrier: 46 ± 3 kJ/mol

reactant: C1=C([SH:1])C1.CN(C)C=[CH2:2]
product: C1=C([S-:1])C1.C[N+](C)=C[CH3:2]
bonds: broken S1–H3; formed H3–C2
barrier: 49 ± 3 kJ/mol


reactant: COC(C=[CH2:4])=[CH2:3].ClC[C:2]1=[CH:1]C1
product: COC1=C[CH2:4][C@H:1]2C[C@@:2]2(CCl)[CH2:3]1
bonds: formed C1–C4, C2–C3
barrier: 74 ± 3 kJ/mol

reactant: COC(C=[CH2:4])=[CH2:3].ClC[C:2]1=[CH:1]C1
product: COC1=C[CH2:4][C@:2]2(CCl)C[C@@H:1]2[CH2:3]1
bonds: formed C1–C3, C2–C4
barrier: 78 ± 3 kJ/mol


reactant: C=C[CH:1]=[C:2]=C=S.C=C[N:3]=C(O)[OH:4]
product: C=C[CH:1]([CH:2]=C=S)[N:3](C=C)C(O)=[O:4]
bonds: broken O4–H5; formed C1–N3, C2–H5
barrier: 54 ± 4 kJ/mol

reactant: C=C[N:3]=C(O)[OH:4].S=C=C=C[CH:2]=[CH2:1]
product: C=C[N:3](C(O)=[O:4])[CH2:1][CH2:2]C=C=C=S
bonds: broken O4–H5; formed C1–N3, C2–H5
barrier: 81 ± 4 kJ/mol

reactant: OC(O)=N[CH:4]=[CH2:3].S=C=[C:2]=CC=[CH2:1]
product: OC(O)=N[CH:4]1[CH2:1]C=C[C:2](=C=S)[CH2:3]1
bonds: formed C1–C4, C2–C3
barrier: 83 ± 4 kJ/mol


reactant: C/[CH:1]=C(/C=C\[OH:2])C(=C=O)C#N
product: C[CH2:1]/C(=C\C=[O:2])C(=C=O)C#N
bonds: broken O2–H3; formed C1–H3
barrier: 100 ± 3 kJ/mol


reactant: CO[C:2]1=[CH:1]C1.[ClH:3]
product: CO[C:2]1([Cl:3])C[CH2:1]1
bonds: broken Cl3–H4; formed C1–H4, C2–Cl3
barrier: 59 ± 2 kJ/mol